Easiest reactions found, calculated (gas phase, electronic energies; products apart; from a machine-learned potential)

**C[C@H]1[C@H](Cl)[C@]1(C)OO**

| product | barrier (eV) | reaction energy (eV) |
|---|---|---|
| CC(=O)/C(C)=C\Cl.O | 1.15 ± 0.09 | -2.86 ± 0.02 |
| CC(=O)[C@@H](Cl)[C@H](C)O | 1.20 ± 0.09 | -3.52 ± 0.02 |
| CC1=CC1(C)OO.Cl | 3.23 ± 0.02 | 1.53 ± 0.02 |